Calculated reaction path (electronic energies, gas phase; ±3 kJ/mol)

C[BH-](C)[O+]1CC1CN=C=N → CBOC(CC)CN=C=N

Reactant (Å):
C 0.5 1.4 1.6
N -0.9 1.9 1.6
C -1.5 2.3 0.6
N -2.1 2.8 -0.3
C 0.4 -0.1 1.9
C 1.4 -1.0 1.3
O 0.1 -0.9 0.8
H 1.0 1.9 2.5
H 1.0 1.6 0.7
H -2.6 2.1 -0.9
H -0.0 -0.4 2.8
H 1.7 -1.9 1.8
H 2.1 -0.6 0.6
C 0.6 0.4 -1.6
B -0.4 -0.7 -0.9
C -0.4 -2.2 -1.4
H 0.4 0.3 -2.7
H 0.5 1.4 -1.3
H 1.6 0.1 -1.5
H -1.5 -0.2 -0.7
H -1.0 -2.8 -0.8
H -0.7 -2.2 -2.5
H 0.6 -2.6 -1.4

Transition state (Å), 214 kJ/mol above it:
C 0.7 1.3 1.5
N -0.4 2.2 1.9
C -1.3 2.5 1.1
N -2.2 3.0 0.4
C 0.2 -0.1 1.5
C 1.0 -1.1 0.8
O -0.9 -0.3 0.6
H 1.5 1.4 2.3
H 1.1 1.6 0.5
H -3.0 2.4 0.2
H -0.1 -0.4 2.5
H 0.9 -2.1 1.1
H 1.8 -0.8 0.2
C 0.3 0.5 -1.7
B -0.5 -0.7 -0.9
C 0.3 -2.3 -1.1
H 0.3 0.2 -2.8
H -0.2 1.4 -1.6
H 1.4 0.6 -1.4
H -1.5 -1.0 -1.4
H -0.2 -3.1 -0.6
H 0.1 -2.3 -2.2
H 1.4 -2.4 -1.1

Product (Å), at -245 kJ/mol:
C 0.5 1.0 1.3
N -0.6 1.7 1.9
C -1.5 2.1 1.3
N -2.4 2.8 0.7
C 0.1 -0.4 0.9
C 1.3 -1.2 0.4
O -0.9 -0.4 -0.0
H 1.3 0.9 2.1
H 1.0 1.5 0.5
H -3.3 2.3 0.5
H -0.3 -0.9 1.8
H 2.1 -1.3 1.2
H 1.8 -0.7 -0.5
C 0.2 1.0 -2.0
B -1.0 0.2 -1.3
C 0.9 -2.7 0.0
H 0.3 0.7 -3.0
H -0.2 2.1 -2.1
H 1.2 1.0 -1.5
H -2.0 0.1 -1.8
H 0.5 -3.2 0.9
H 0.2 -2.7 -0.8
H 1.8 -3.2 -0.3

Changing bonds at start, saddle and product (Å; atoms numbered as listed): C6–O7 1.44, 2.01, 2.45; B15–C16 1.59, 1.74, 3.67; C6–C16 3.44, 2.35, 1.52